Calculated reaction path (gas phase, electronic energies; machine-learned potential, ±0.5 kcal/mol)

O=C(CN[N+](=O)[O-])OCF → O=C(C/N=[N+](\[O-])O)OCF ([1,3] hydrogen shift)

Reactant (Å):
C 0.941 -0.588 -1.061
C -0.499 -0.149 -0.876
O -1.229 0.137 -1.778
O -0.851 -0.158 0.434
C -2.182 0.205 0.704
N 1.781 -0.518 0.111
N 1.852 0.735 0.706
O 1.594 1.693 0.001
O 2.205 0.753 1.868
F -2.974 -0.896 0.575
H 0.934 -1.630 -1.378
H 1.365 0.006 -1.864
H -2.519 0.960 0.000
H -2.204 0.533 1.737
H 1.599 -1.186 0.845

Transition state (Å), 40 kcal/mol above it:
C 0.895 -0.622 -1.036
C -0.555 -0.183 -0.916
O -1.243 0.055 -1.864
O -0.959 -0.118 0.372
C -2.301 0.255 0.560
N 1.658 -0.539 0.179
N 1.869 0.644 0.692
O 1.585 1.729 0.254
O 2.467 0.388 1.832
F -3.092 -0.844 0.415
H 0.902 -1.661 -1.356
H 1.345 -0.018 -1.824
H -2.599 0.995 -0.177
H -2.375 0.608 1.583
H 2.214 -0.794 1.311

Product (Å), at 9 kcal/mol:
C 0.856 -0.649 -1.091
C -0.562 -0.128 -0.957
O -1.212 0.252 -1.886
O -1.005 -0.189 0.321
C -2.323 0.251 0.522
N 1.611 -0.716 0.147
N 1.791 0.440 0.619
O 1.433 1.528 0.212
O 2.510 0.460 1.799
F -3.177 -0.787 0.298
H 0.798 -1.663 -1.481
H 1.354 -0.014 -1.823
H -2.567 1.053 -0.167
H -2.391 0.539 1.564
H 2.695 -0.480 1.947

Changing bonds at start, saddle and product (Å; atoms numbered as listed): N6–H15 1.01, 1.29, 2.11; O9–H15 2.27, 1.32, 0.97


COC(=O)CS → COC1(O)CS1

Reactant (Å):
C 0.728 -1.037 0.990
C 0.182 0.103 0.166
O 0.430 1.268 0.328
O -0.676 -0.356 -0.755
C -1.296 0.665 -1.547
S 2.289 -0.641 1.803
H 0.892 -1.900 0.349
H -0.035 -1.308 1.719
H -1.959 0.143 -2.226
H -1.853 1.347 -0.910
H -0.542 1.223 -2.095
H 1.966 0.632 2.051

Transition state (Å), 37 kcal/mol above it:
C 0.450 -1.235 1.203
C -0.019 -0.135 0.369
O 0.042 1.094 0.775
O -0.526 -0.367 -0.791
C -0.739 0.767 -1.668
S 2.176 -0.633 1.371
H 0.363 -2.177 0.672
H -0.074 -1.268 2.157
H -1.066 0.333 -2.603
H -1.499 1.416 -1.248
H 0.198 1.302 -1.786
H 0.819 1.042 1.420

Product (Å), at 25 kcal/mol:
C 0.221 -1.324 1.252
C -0.054 -0.128 0.454
O -0.606 1.001 1.031
O -0.535 -0.341 -0.792
C -0.241 0.705 -1.714
S 1.748 -0.409 0.780
H 0.107 -2.278 0.758
H -0.030 -1.288 2.302
H -0.652 0.388 -2.666
H -0.701 1.640 -1.399
H 0.840 0.828 -1.796
H 0.032 1.342 1.664

Changing bonds at start, saddle and product (Å; atoms numbered as listed): S6–H12 1.34, 2.16, 2.61; C2–S6 2.77, 2.46, 1.85; O3–H12 2.39, 1.01, 0.96


Nc1ccc(Br)o1 → [NH2+]=C=C/C=C(\[O-])Br (ring opening)

Reactant (Å):
C 1.275 -0.413 0.732
C 0.719 0.781 0.167
C -0.484 0.450 -0.354
O -0.727 -0.897 -0.152
C 0.353 -1.376 0.504
N -1.448 1.206 -1.014
Br 0.335 -3.184 0.918
H 2.216 -0.540 1.236
H 1.153 1.765 0.149
H -2.319 1.244 -0.504
H -1.633 0.859 -1.944

Transition state (Å), 34 kcal/mol above it:
C -1.150 0.581 -0.558
C -0.721 -0.684 -0.235
C 0.311 -0.918 0.670
O 0.678 1.301 0.662
C -0.331 1.571 0.041
N 1.461 -1.483 0.471
Br -0.958 3.402 -0.065
H -2.055 0.806 -1.092
H -1.284 -1.562 -0.532
H 2.053 -1.700 1.255
H 1.874 -1.590 -0.445

Product (Å), at 33 kcal/mol:
C -1.074 0.553 -0.443
C -0.738 -0.731 -0.150
C 0.243 -1.181 0.772
O 0.709 1.495 0.792
C -0.275 1.613 0.127
N 1.436 -1.503 0.385
Br -0.988 3.404 -0.266
H -1.945 0.799 -1.025
H -1.378 -1.528 -0.521
H 2.106 -1.838 1.057
H 1.783 -1.359 -0.558

Bond lengths, start to saddle to product (Å; atoms in order): C3–O4 1.38, 2.25, 2.72